[1,5] hydrogen shift, calculated barrier and reaction energy (gas phase, no zero-point energy; closed-shell steps only; machine-learned potential, ±0.6 kcal/mol)

barrier, reaction energy in kcal/mol
- NCN1SCC2=C1CC=C2S → NCN1SCC2=C(S)CC=C21: 34, -1
- C=C(N)C1=C(N)C1 → C/C(N)=C1C=C\1N: 56, 11
- NOCCC1=C(O)CC=C1 → NOCCC1=CCCC1=O: 89, -11
- C#CC1=C(O)C=NC=CO1 → C=C=C1OC=CN=CC1=O: 38, -4
- CCC1=CC=NC1S → CCC1C=CN=C1S: 30, -1
- C/C(N)=C1\C=CCO1 → C=C(N)C1=CCCO1: 89, 3
- C=C1OCO/C1=N/O → CC1=C(N=O)OCO1: 38, 13
- C=C=C(CC)/C(C)=C(/C)[SiH3] → C#C/C(CC)=C(\C)C(C)[SiH3]: 77, 0
- N/C=C(/P)C(=O)CCO → N=C/C(P)=C(\O)CCO: 9, 7
- CS(=O)CCCC(=O)O → C[S+](O)CC/C=C(\[O-])O: 48, 46
- C/C=C1\C(=S)CC(=O)\C1=C/N → C/C=C1\C(=S)CC(O)=C1C=N: 10, 6
- C=C([SiH2]C)/C(=N\C)OC → C=N/C(OC)=C(\C)[SiH2]C: 37, 8
- C/C=C(\C)C#CCS → CCC(C)=C=C=CS: 68, 6
- CCC1=CC=NC1S → CCc1cc[nH]c1S: 35, -15
- C/C=C1/C=C[C@H](C)[C@H]1S → C=CC1=CC[C@H](C)[C@H]1S: 88, 1
- CC#C/C(=N/CN)C(=O)CF → CC=C=C(/N=C/N)C(=O)CF: 76, -15
- CC(N)=C=C=C(S)Cl → CC(=N)C#CC(S)Cl: 51, -5
- C/C(F)=C(\C=O)CCP → C=C(F)/C(=C\O)CCP: 34, 10
- C/C(=C/O)C(=O)CO → C/C(C=O)=C(/O)CO: 6, 5